Loss of acetylene: 12 computed examples (gas phase, no zero-point energy; products apart; closed-shell steps only; from a machine-learned potential)

reaction energy in kcal/mol
- C=COS(C)(=O)=O → C#C.CS(=O)(=O)O: 27.9 ± 0.5
- C=COS(=O)(=O)O → C#C.O=S(=O)(O)O: 28.9 ± 0.5
- C=COP(=O)(OC)OC → C#C.COP(=O)(O)OC: 28.5 ± 0.6
- C=CC(C=O)(CC)CC → C#C.CCC(=CO)CC: 46.0 ± 0.4
- C=CC/C=C/C(N)=O → C#C.C=CCC(N)=O: 40.4 ± 0.6
- C=CP(C)(C)=O → C#C.CP(C)O: 55.8 ± 0.4
- C#C[C@]1(O)CCC[C@H]1N → C#C.NC1CCCC1=O: 12.6 ± 0.6
- C=COC(F)(F)F → C#C.OC(F)(F)F: 28.4 ± 0.5
- C#C[C@]1(O)C[C@H](C)[C@H]1S → C#C.C[C@H]1CC(=O)[C@@H]1S: 15.6 ± 0.6
- C#CC/C=C/CN → C#C.C=C/C=C/N: 17.9 ± 0.5
- C=C[SiH3] → C#C.[SiH4]: 44.3 ± 0.2
- C#CC(C)CN → C#C.CC1CN1: 38.2 ± 0.4